Easiest reactions found, calculated (gas phase, no zero-point energy; products apart; from a machine-learned potential)

Start: COC(C)C#CC(C)=C=O

| product | barrier (kJ/mol) | reaction energy (kJ/mol) |
|---|---|---|
| C=O.CC=C=CC(C)=C=O | 211 ± 2 | 40 ± 2 |
| COC(C)=C=C=C(C)[C]O | 249 ± 2 | 234 ± 2 |
| C=C(C#CC(C)OC)C=O | 307 ± 2 | -3 ± 2 |
| C=C1C(=O)/C1=C\C(C)OC | 321 ± 2 | 92 ± 2 |
| CC1=C=CC(C)OCC1=O | 365 ± 2 | -54 ± 2 |

---

Start: C[C@]1([SiH3])NN1[C@@H](S)Cl

| product | barrier (kJ/mol) | reaction energy (kJ/mol) |
|---|---|---|
| CC1([SiH3])NN1C=S.Cl | 84 ± 2 | 38 ± 2 |
| CC1([SiH3])N[NH+]1C([S-])Cl | 169 ± 2 | 77 ± 2 |
| C/C(=N\C(S)Cl)N[SiH3] | 177 ± 9 | -252 ± 2 |
| C=C([SiH3])N(N)C(S)Cl | 309 ± 2 | -44 ± 2 |